Calculated reactions, lowest barriers found (gas phase, electronic energies; relative to separate molecules; products apart, ions in contact; closed-shell steps only)

reaction, barrier, reaction energy (kcal/mol)
C/C=C(\O)CS.NC(=S)C1=CS1>>CC1[S+]2/C(=C(/N)[S-])C2C1(O)CS  16 ± 1  -15 ± 1
C/C=C(\O)CS.NC(=S)C1=CS1>>C[C@H](C(=O)CS)[C@@](N)(S)C1=CS1  24 ± 1  -10 ± 1
C/C=C(\O)CS.NC(=S)C1=CS1>>C/C=C(\O)CS[S+]1[CH-]/C1=C(\N)S  26 ± 1  19 ± 1
C/C(=N\O)C(C)CN>>C/C=C(/C)NO.C=N  52 ± 1  38 ± 1
C/C(=N\O)C(C)CN>>C/C(=[NH+]\[O-])C(C)CN  57 ± 1  10 ± 1
C/C(=N\O)C(C)CN>>C=C(C)/C(C)=N/O.N  67 ± 1  11 ± 1
C/C(=N\O)C(C)CN>>C[C@H]1CN[C@]1(C)NO  70 ± 1  17 ± 1
C/C(=N\O)C(C)CN>>C/C(CN)=C(\C)NO  71 ± 1  16 ± 1
C/C(=N\O)C(C)CN>>C.CC(C#[N+][O-])CN  78 ± 1  31 ± 1
C=CC#CC(C)(C)PC>>C=CC=C=C(C)C.C=P  46 ± 1  28 ± 1
C=CC#CC(C)(C)PC>>CC=C=C1CC1(C)PC  79 ± 1  16 ± 1
CCN1COC(C)CO1>>CC/N=C/OC(C)CO  56 ± 2  -34 ± 1
CCN1COC(C)CO1>>CCNCOC(C)C=O  62 ± 2  -25 ± 1
CCN1COC(C)CO1>>C/C=N/COC(C)CO  63 ± 1  -24 ± 1
CCN1COC(C)CO1>>C/C=N\COC(C)CO  65 ± 1  -20 ± 1
CCN1COC(C)CO1>>C=CCON(CC)CO  73 ± 1  15 ± 1
CCN1COC(C)CO1>>C/C=C\ON(CC)CO  91 ± 1  10 ± 1
CC12CC1=CSSN2>>C=C(C=S)/C(C)=[NH+]/[S-]  34 ± 1  -11 ± 1
CC12CC1=CSSN2>>CC1([NH+]=S)C/C1=C\[S-]  49 ± 2  33 ± 2
CC12CC1=CSSN2>>C=C1CSSN=C1C  57 ± 2  -35 ± 1
CC12CC1=CSSN2>>C[C@]1(N=S)C[C@@H]1C=S  59 ± 1  14 ± 2
C=C(O)C(C)O/C(=C/S)C[SiH3]>>C/C=C(/O)CC(S)C(=O)C[SiH3]  33 ± 1  -22 ± 1
C=C(O)C(C)O/C(=C/S)C[SiH3]>>C=C1C/C(=C\S)OC1C.O[SiH3]  77 ± 1  -22 ± 1
C=C(O)C(C)O/C(=C/S)C[SiH3]>>C=C=C(C)O/C(=C/S)C[SiH3].O  89 ± 1  30 ± 1
C=C(O)C(C)O/C(=C/S)C[SiH3]>>C[C@H]1O/C(=C/S)[C@@H]([SiH3])C[C@H]1O  109 ± 1  -15 ± 1
CBOC(C)CO>>CB1OCC(C)O1.[H][H]  28 ± 1  -22 ± 1
CBOC(C)CO>>C.CC1COBO1  37 ± 1  -26 ± 1
CBOC(C)CO>>CB(O)OC(C)C  70 ± 1  -52 ± 1
CBOC(C)CO>>C=CCO.CBO  70 ± 1  18 ± 1
CBOC(C)CO>>C=C(C)OBC.O  77 ± 1  10 ± 1
CC(Br)P(C)S>>Br.CC=P(C)=S  31 ± 1  21 ± 1
CC(Br)P(C)S>>CC(S)P(C)Br  33 ± 1  -5 ± 1
CC(Br)P(C)S>>C=PC(C)Br.S  71 ± 1  41 ± 1
CC(Br)P(C)S>>C/P=C(/C)Br.S  71 ± 1  36 ± 1
C/C=C/N=C(/C)N>>CC/C=N\C(C)=N  34 ± 1  4 ± 1
C/C=C/N=C(/C)N>>C[C@H]1C=N[C@@]1(C)N  52 ± 1  14 ± 1
C/C=C/N=C(/C)N>>C=C(N)N/C=C/C  63 ± 1  10 ± 1
C/C=C/N=C(/C)N>>CC=C=NC(C)=N.[H][H]  71 ± 1  46 ± 1
C/C=C/N=C(/C)N>>C/C(N)=N/C1CC1  78 ± 1  10 ± 1
C/C=C/N=C(/C)N>>C=C/C=N/C(C)N  99 ± 1  12 ± 1
C/C=C/N=C(/C)N>>C.C/C=C/N=C=N  100 ± 1  21 ± 1
CO[C@]1(O)CN[C@@](C)(Br)C1>>Br.COC1(O)C=C(C)NC1  22 ± 1  22 ± 1
CO[C@]1(O)CN[C@@](C)(Br)C1>>CC1(Br)CC(=O)CN1.CO  50 ± 1  10 ± 1
CO[C@]1(O)CN[C@@](C)(Br)C1>>COC(=O)CNC(C)(C)Br  74 ± 1  -11 ± 1
CO[C@]1(O)CN[C@@](C)(Br)C1>>COC1=CC(C)=[NH+]C1.O.[Br-]  76 ± 1  0 ± 1
C[C@@H](C#N)[C@H](C)NN>>C/C=N/N.CC=C=N  52 ± 1  40 ± 1
C[C@@H](C#N)[C@H](C)NN>>C/C=N\N.CC=C=N  53 ± 1  40 ± 1
C[C@@H](C#N)[C@H](C)NN>>C[C@H]1C(=N)NN[C@H]1C  66 ± 1  -5 ± 1
C[C@@H](C#N)[C@H](C)NN>>CC(=C=N)C(C)NN  94 ± 1  28 ± 1
C[C@@H](C#N)[C@H](C)NN>>C[C@H]1[C]NC[C@@H]1NN  94 ± 1  41 ± 1
C[C@H]1CO[C@@]([SiH3])(Br)C1=C=C=O>>C[C@H]1CO[C@@H]([SiH2]Br)C1=C=C=O  33 ± 1  -31 ± 1
C[C@H]1CO[C@@]([SiH3])(Br)C1=C=C=O>>C=CCOC([SiH3])(Br)C#CC=O  59 ± 1  33 ± 1
C[C@H]1CO[C@@]([SiH3])(Br)C1=C=C=O>>CC(C#CC=O)COC(=[SiH2])Br  66 ± 1  47 ± 1
C[C@H]1CO[C@@]([SiH3])(Br)C1=C=C=O>>CC1=C(C#C[O-])C([SiH3])(Br)[OH+]C1  74 ± 1  57 ± 1
C[C@H]1CO[C@@]([SiH3])(Br)C1=C=C=O>>C[C@H]1CO[C@]2(Br)[SiH2]C(=C=O)[C@H]12  76 ± 1  -22 ± 1
C[C@H]1CO[C@@]([SiH3])(Br)C1=C=C=O>>CC1=C(C#CO)C([SiH3])(Br)OC1  78 ± 1  13 ± 1
C[C@H]1CO[C@@]([SiH3])(Br)C1=C=C=O>>C[C@H]1CO[C@]2(Br)[SiH2]OC#C[C@@H]12  78 ± 1  18 ± 1